Calculated reaction path (electronic energies, gas phase; ±1.9 kJ/mol)

CNC(O)CF → CN.O=CCF (loss of methylamine)

Start (Å)
C 0.142 1.166 1.523
N -0.262 -0.015 0.769
C 0.161 0.014 -0.606
O -0.671 0.874 -1.353
C 0.080 -1.379 -1.190
F 0.931 -2.229 -0.493
H -0.238 1.092 2.538
H -0.295 2.049 1.061
H 1.227 1.301 1.559
H 0.100 -0.852 1.207
H 1.176 0.408 -0.732
H -1.562 0.730 -1.017
H -0.935 -1.765 -1.092
H 0.381 -1.367 -2.235

Saddle point (Å), 159 kJ/mol above the start
C 0.149 1.082 1.521
N -0.483 0.134 0.600
C 0.056 0.118 -0.836
O -1.023 0.687 -1.428
C 0.299 -1.307 -1.270
F 1.261 -1.905 -0.454
H -0.448 1.168 2.425
H 0.192 2.048 1.027
H 1.154 0.759 1.778
H -0.572 -0.792 1.008
H 0.993 0.693 -0.851
H -1.371 0.546 -0.095
H -0.625 -1.882 -1.193
H 0.655 -1.324 -2.297

Product (Å), 56 kJ/mol from the start
C 0.018 0.944 1.779
N -0.772 -0.033 1.030
C 0.265 0.316 -1.591
O -0.560 0.892 -2.253
C 0.431 -1.181 -1.645
F 1.440 -1.576 -0.788
H -0.321 1.109 2.805
H -0.006 1.898 1.257
H 1.054 0.610 1.813
H -0.766 -0.923 1.508
H 0.983 0.845 -0.944
H -1.737 0.264 0.980
H -0.497 -1.663 -1.351
H 0.701 -1.479 -2.659

Changing bonds at start, saddle and product (Å; atoms numbered as listed): N2–C3 1.44, 1.53, 2.84; O4–H12 0.96, 1.38, 3.50; N2–H12 2.33, 1.20, 1.01


C=C[C@]1(N)N[C@@H]1O → C/C=C(/N)NC=O

Start (Å)
C 0.068 0.444 1.953
C 0.769 0.363 0.819
C 0.220 0.200 -0.547
N 1.082 0.738 -1.554
N -1.241 0.275 -0.788
C -0.571 -1.022 -0.840
O -0.815 -1.984 0.117
H 0.571 0.526 2.905
H -1.013 0.450 1.971
H 1.851 0.382 0.856
H 0.738 0.484 -2.470
H 1.068 1.750 -1.511
H -1.756 0.352 0.084
H -0.514 -1.466 -1.825
H -0.429 -1.687 0.950

Saddle point (Å), 107 kJ/mol above the start
C 0.052 -0.073 1.860
C 0.753 0.376 0.735
C 0.216 0.461 -0.546
N 1.051 0.905 -1.613
N -1.201 0.266 -0.843
C -0.672 -1.050 -0.726
O -0.907 -1.804 0.290
H 0.609 -0.194 2.777
H -0.976 0.245 2.005
H 1.833 0.450 0.772
H 0.683 0.574 -2.493
H 1.030 1.916 -1.662
H -1.793 0.460 -0.040
H -0.263 -1.489 -1.629
H -0.387 -1.239 1.234

Product (Å), -153 kJ/mol from the start
C 0.195 0.555 2.083
C 0.671 0.879 0.700
C 0.243 0.278 -0.418
N 0.816 0.446 -1.688
N -0.827 -0.631 -0.422
C -0.948 -1.725 -1.237
O -1.866 -2.510 -1.154
H 1.018 0.615 2.792
H -0.574 1.249 2.426
H 1.414 1.656 0.585
H 0.143 0.743 -2.381
H 1.598 1.083 -1.663
H -1.504 -0.574 0.321
H -0.139 -1.810 -1.968
H -0.210 -0.454 2.145

Bond lengths, start to saddle to product (Å; atoms in order): C3–C6 1.48, 1.76, 2.47; O7–H15 0.96, 1.22, 4.22; C1–H15 2.41, 1.39, 1.09